Loss of formaldehyde: 6 computed examples (gas phase, electronic energies; closed-shell steps only; ±2 kJ/mol)

(barrier; kJ/mol)
- NS[C@H](CO)[C@H](N)Cl → C=O.NSCC(N)Cl: 351
- COC(=O)N(N)C(=O)O → C=O.NN([C]O)C(=O)O: 404
- O=C(O)NCCO → C=O.CNC(=O)O: 471
- CC#CN(COC)C(=O)O → C=O.CC#CN(C)C(=O)O: 333
- CC(C)(C)N(CO)C(=O)O → C=O.CC(C)(C)NC(=O)O: 231
- N=CC(CN)CO → C=O.N=CCCN: 394